Isomers, calculated energies in kcal/mol (gas phase, electronic energies; best shapes found; ±0.4 kcal/mol)

O=CCC(O)[SiH3] < O/C=C\C(O)[SiH3] < O/C=C/C(O)[SiH3] < O[C@H]1C[C@H]([SiH3])O1
0.0, 7.9, 10.3, 12.9